Calculated relative energies of isomers, kcal/mol (gas phase, no zero-point energy; best shapes found; machine-learned potential)

CC(=O)C1=NC=NCC1 < C=N/C=N\C(=C)C(C)=O < C=[N+]1C=N/C(=C(\C)[O-])C1 ≈ C=NC1CC(C(C)=O)=N1
0, 25 ± 1, 30 ± 1, 30 ± 1

CC[C@@H]1CC[C@@](S)(Cl)C1 < CCC(CC)CC(=S)Cl < CCC(/C=C(/S)Cl)CC < C=C(Cl)SC(CC)CC
0, 12 ± 1, 17 ± 1, 18 ± 1

C/C(N)=C(/Cl)[C]O < CC1=C(Cl)C1(N)O < C/C(N)=C(/O)[C]Cl < CC1(N)C(O)=C1Cl
0, 4 ± 1, 6 ± 1, 12 ± 1

Cc1cc(N)no1 < Cc1cc(=N)[nH]o1 < CC1=C=C(N)NO1
0, 19 ± 1, 56 ± 1

C=CCC(CC)/C(C)=C(/C)F < C=C1C[C@@H](CC)[C@]1(C)[C@H](C)F < C#CC[C@@H](CC)[C@H](C)[C@H](C)F
0, 1 ± 1, 13 ± 1

C1=CCP=C1 < C=CC=C=P < C1=C[C@H]2P[C@@H]12 < C1#[PH]CC=C1 < C1=CCC=[PH]=1
0, 35 ± 1, 44 ± 1, 62 ± 1, 78 ± 1

CC[C@@]1(Cl)C(=N)CS[C@H]1C < CC[C@@]1(Cl)C(N)=CS[C@H]1C < CC[C@H](Cl)[C@H](C)SCC#N < C=CC(Cl)(CC)C(=N)CS ≈ C=CSC/C(N)=C(\Cl)CC
0, 1 ± 1, 4 ± 1, 21 ± 1, 21 ± 1

C[SiH]1C=CCC1 < C#C[SiH](C)CC < CC=C=[SiH]CC
0, 22 ± 1, 52 ± 1

C=C(P)C(=O)COC < C=C=C(COC)OP < C=C[C-](COC)[O+]=P
0, 22 ± 1, 27 ± 2

CC(C)C(Br)C(=N)CO < CC(C)/C(Br)=C(/N)CO < CC(C)C(Br)C(=[NH2+])C[O-]
0, 4 ± 1, 47 ± 1